Calculated relative energies of isomers, kcal/mol (gas phase, no zero-point energy; best shapes found; ±0.6 kcal/mol)

C=NCC1[SiH2]S1  0
S=C1CNC[SiH2]1  4
CN1CC(=S)[SiH2]1  5
C=N/C=C(\[SiH3])S  13
C=NCC([SiH3])=S  19
[SiH2]=C1CNCS1  20
C=NCC(=[SiH2])S  37

---

CC1=CC(=O)SC1F  0
CC1=C(F)SC(=O)C1  5
Cc1cc(O)sc1F  13
C/C(C=C=O)=C(\F)S  32
C=C(/C=C/O)C(F)=S  33
CC(=C=CO)C(F)=S  45
CC1=C(F)C1C(O)=S  58

---

NC(N)Cc1ccco1  0
N[C@H]1C[C@@]2(CC=CO2)N1  19
N[C@H]1C[C@]2(CC=CO2)N1  20
N[C@H]1C[C@]2(C=CCO2)N1  22

---

CC(=O)NCCN  0
CC1(O)NCCN1  12
C/C(O)=N/CCN  12
C/C(O)=N\CCN  14
C=C(O)NCCN  27
C=C([O-])[NH2+]CCN  42

---

C[C@H]1C(=O)OC[C@@]1(C)O  0
C[C@H]1C(=O)OC[C@]1(C)O  1
C/C(O)=C(/C)C(=O)CO  21
CC(=C=O)C(C)(O)CO  32

---

N#C[C@H]1C[C@H](Cl)N/C1=N/Cl  0
N#C[C@H]1CC=N[C@@]1(Cl)NCl  12
N#C[C@H]1CC=N[C@@H]1N(Cl)Cl  40
N#C[C@H]1C=C[C@]1(N)N(Cl)Cl  62
N#C[C@H]1C[C@H]2N[C@@]12N(Cl)Cl  75
N=C=CCC1N=C1N(Cl)Cl  104

---

C=C1SBCC(C)C1=C  0
C=C1C(C)=C[BH2-][S+]=C1C  24
C=C1C(=C)[S+]2[BH2-]C2C1C  25
CC1C2=C(CC2)[S+]2[BH2-]C12  41
CC1=C2CB[C@H](S1)[C@H]2C  56
CC1=C2CB[C@H](S1)[C@@H]2C  56

---

C=C(C(=O)F)C(C)CC  0
CC[C@H]1C[C@]1(C)C(=O)F  3
CC[C@H](C)[C@@]1(F)CC1=O  42

---

CC1=C(O)C(=S)CCC1Br  0
CC1=CCCC(SBr)=C1O  7
C[C@H]1C(=O)C(=S)CC[C@@H]1Br  8
C[C@]12C(=O)[C@@]1(S)CC[C@@H]2Br  30
C[C@]12C(=O)[C@@]1(S)CC[C@H]2Br  31

---

CC(C)C(N)C[N+](=O)[O-]  0
CC(C)C(N)CON=O  3
CC(C)C(N)/C=[N+](\[O-])O  13
CC(C)C(N)/C=[N+](/[O-])O  15